Isomers, calculated energies in kcal/mol (gas phase, no zero-point energy; best shapes found; from a machine-learned potential)

C#CC1=CCCCS1 < C#CC(=S)CCC=C < C#C/C(S)=C/CC=C
0.0, 20.7 ± 0.6, 21.9 ± 0.6

C=CC(F)S/N=C/C < C=CNSC(F)C=C < CC(C/C=C/F)N=S
0.0, 7.0 ± 0.6, 16.9 ± 2.1

CCC1=CCOP1 < CC[C@@H]1[C@H]2COP12 < CCC(=P)CC=O < CCC1=CC[OH+][P-]1
0.0, 13.5 ± 0.5, 17.3 ± 0.5, 47.8 ± 0.5

CC(C)(N)C(=N)CO < CC(C)(N)C1(O)CN1 < C/C(=N/O)C(C)(C)N < C/C(=[NH+]\[O-])C(C)(C)N < C=C(NO)C(C)(C)N < C=C([NH2+][O-])C(C)(C)N
0.0, 10.9 ± 0.6, 25.0 ± 0.6, 31.1 ± 0.6, 36.1 ± 0.6, 57.9 ± 0.6